Lowest calculated barriers found (gas phase, electronic energies; relative to separate molecules; closed-shell steps only; from a machine-learned potential)

Start: C=CC=C.COCCC(=O)O
  COCCC1(O)CC=CCO1   Ea = 1.80 ± 0.02 eV   ΔE = -0.31 ± 0.02 eV
  C=CCCO/C(O)=C\COC   Ea = 2.28 ± 0.02 eV   ΔE = 0.74 ± 0.02 eV
  C=CCCC(CC(=O)O)OC   Ea = 3.70 ± 0.02 eV   ΔE = -0.92 ± 0.02 eV

---

Start: C=C/C=C\OC.NC(=O)CC(=O)O
  CO[C@@H]1C=CC[C@@](O)(CC(N)=O)O1   Ea = 1.48 ± 0.04 eV   ΔE = -0.62 ± 0.04 eV

---

Start: C=C/C=C/OC.O=C(O)CC1CC1
  C/C=C/C(OC)OC(=O)CC1CC1   Ea = 1.39 ± 0.02 eV   ΔE = -0.62 ± 0.02 eV
  C=C=CC(OC)C(O)(O)CC1CC1   Ea = 2.67 ± 0.02 eV   ΔE = 0.80 ± 0.02 eV

---

Start: C=C/C=C/OC.O=C(O)CO
  CO[C@@H]1C=CCO[C@@]1(O)CO   Ea = 1.91 ± 0.02 eV   ΔE = -0.16 ± 0.02 eV
  CO[C@@H]1C=CCO[C@]1(O)CO   Ea = 1.95 ± 0.02 eV   ΔE = -0.22 ± 0.02 eV
  COC/C=C\CC(O)C(=O)O   Ea = 2.29 ± 0.09 eV   ΔE = -0.75 ± 0.02 eV
  CO/C=C/CCOCC(=O)O   Ea = 2.77 ± 0.02 eV   ΔE = -0.34 ± 0.02 eV
  C=C=C[C@@H](OC)O[C@H](O)CO   Ea = 2.90 ± 0.02 eV   ΔE = 0.96 ± 0.02 eV
  COC/C=C/COCC(=O)O   Ea = 3.43 ± 0.02 eV   ΔE = -0.16 ± 0.02 eV

---

Start: C=C/C=C/OC.O=C(O)CC1CCC1
  C=CC(COC)O/C(O)=C\C1CCC1   Ea = 2.48 ± 0.03 eV   ΔE = 0.93 ± 0.02 eV

---

Start: C#CCC(=O)O.C=C/C=C/OC
  COC1C=CCC=C1CC(=O)O   Ea = 1.01 ± 0.02 eV   ΔE = -2.49 ± 0.02 eV
  COC1C=CCC(CC(=O)O)=C1   Ea = 1.04 ± 0.02 eV   ΔE = -2.48 ± 0.02 eV
  C#CCC(O)(O)CC=C=COC   Ea = 2.12 ± 0.02 eV   ΔE = 0.59 ± 0.02 eV

---

Start: C=C/C=C\OC.CP(C)CC(=O)O
  C=CCC(OC)OC(=O)CP(C)C   Ea = 1.63 ± 0.04 eV   ΔE = -0.70 ± 0.04 eV

---

Start: C=C/C=C\OC.CCCC(=O)O
  CO/C=C\[C@@H](C)[C@H](C)CC(=O)O   Ea = 2.39 ± 0.09 eV   ΔE = -0.88 ± 0.02 eV
  CCCC(O)(O)CC=C=COC   Ea = 2.49 ± 0.02 eV   ΔE = 0.69 ± 0.02 eV
  CCCC(=O)OCC/C=C\OC   Ea = 2.53 ± 0.02 eV   ΔE = -0.49 ± 0.02 eV
  C=C=CC(OC)C(O)(O)CCC   Ea = 2.71 ± 0.02 eV   ΔE = 0.67 ± 0.02 eV
  CO/C=C\CCC(C)CC(=O)O   Ea = 3.83 ± 0.02 eV   ΔE = -0.84 ± 0.02 eV

---

Start: C=C/C=C/OC.NC(=O)CC(=O)O
  C=CCC(OC)O/C(N)=C/C(=O)O   Ea = 1.51 ± 0.04 eV   ΔE = -0.10 ± 0.04 eV

---

Start: C=C/C=C\OC.COCCC(=O)O
  COCC[C@@]1(O)CC=C[C@H](OC)O1   Ea = 1.79 ± 0.02 eV   ΔE = -0.59 ± 0.02 eV
  CO/C=C\CCOC(=O)CCOC   Ea = 1.81 ± 0.02 eV   ΔE = -0.51 ± 0.02 eV

---

Start: C=C/C=C\OC.N#CCC(=O)O
  CO[C@@H]1C=CC[C@](O)(CC#N)O1   Ea = 1.22 ± 0.04 eV   ΔE = -0.79 ± 0.04 eV

---

Start: C=CC(=C)OC.O=C(O)Cc1ccc(F)cc1
  C=CC(C)(OC)OC(=O)Cc1ccc(F)cc1   Ea = 1.28 ± 0.05 eV   ΔE = -0.45 ± 0.05 eV